Computed reactions and their energies (gas phase, electronic energies; reactants and products apart; closed-shell steps only)

{
 "reactant": "C=C(CO)[SiH2]OC",
 "reactions_kcal_mol": [
  {
   "product": "C=C=C.CO[SiH2]O",
   "reaction_energy": -3,
   "error": 1
  },
  {
   "product": "C=C[SiH2]OC.C=O",
   "reaction_energy": 20,
   "error": 1,
   "type": "loss of formaldehyde"
  },
  {
   "product": "C=C([SiH3])CO.C=O",
   "reaction_energy": 49,
   "error": 1,
   "type": "loss of formaldehyde"
  },
  {
   "product": "OCC1CCO[SiH2]1",
   "reaction_energy": -16,
   "error": 1
  },
  {
   "product": "C/C=C(/CO)[SiH2]O",
   "reaction_energy": -13,
   "error": 1
  }
 ]
}

---

{
 "reactant": "C=C1S/C(=N\\[C@H](C)N)O[C@@H]1C",
 "reactions_kcal_mol": [
  {
   "product": "CC(N)N=C=O.CC1CC1=S",
   "reaction_energy": 30,
   "error": 1
  },
  {
   "product": "C=C1SC(=N)OC1C.CC=N",
   "reaction_energy": 17,
   "error": 1
  },
  {
   "product": "C/C(N)=N\\[C@@]12O[C@H](C)[C@]1(C)S2",
   "reaction_energy": 13,
   "error": 1
  },
  {
   "product": "C#C[C@@H](C)O/C(S)=N/[C@H](C)N",
   "reaction_energy": 35,
   "error": 1
  }
 ]
}

---

{
 "reactant": "CC(=N)[C@H](C)[C@@H]1CO1",
 "reactions_kcal_mol": [
  {
   "product": "CC(=N)C(C)C(C)=O",
   "reaction_energy": -29,
   "error": 1
  },
  {
   "product": "CC(=N)C(C)CC=O",
   "reaction_energy": -24,
   "error": 1
  },
  {
   "product": "CC(=N)/C(C)=C\\CO",
   "reaction_energy": -14,
   "error": 1
  },
  {
   "product": "CC1=[NH+]C[C@H]([O-])[C@H]1C",
   "reaction_energy": 17,
   "error": 1,
   "type": "[1,5] shift of a group"
  },
  {
   "product": "C/C(N)=C(/C)C1CO1",
   "reaction_energy": 2,
   "error": 1,
   "type": "[1,3] hydrogen shift"
  },
  {
   "product": "C[C-]1[NH2+][C@@H]2O[C@@H]2[C@H]1C",
   "reaction_energy": 60,
   "error": 1
  },
  {
   "product": "C[C@H]1C(=N)C[C@H]1CO",
   "reaction_energy": -5,
   "error": 1
  }
 ]
}

---

{
 "reactant": "CPC(C)=C=N",
 "reactions_kcal_mol": [
  {
   "product": "C/P=C(\\C)C=N",
   "reaction_energy": -8,
   "error": 1,
   "type": "[1,3] hydrogen shift"
  },
  {
   "product": "C/P=C(/C)C=N",
   "reaction_energy": -7,
   "error": 1,
   "type": "[1,3] hydrogen shift"
  },
  {
   "product": "C/P=C(\\C)C#N.[H][H]",
   "reaction_energy": 11,
   "error": 1,
   "type": "loss of hydrogen"
  },
  {
   "product": "C/P=C(/C)[C]N",
   "reaction_energy": 25,
   "error": 1,
   "type": "[1,4] hydrogen shift"
  },
  {
   "product": "CC1C(=N)P1C",
   "reaction_energy": 4,
   "error": 1
  },
  {
   "product": "CPC(C)C#N",
   "reaction_energy": -23,
   "error": 1
  },
  {
   "product": "C.CC(=P)C#N",
   "reaction_energy": -1,
   "error": 1,
   "type": "loss of methane"
  },
  {
   "product": "CC(=N)C(C)=P",
   "reaction_energy": -7,
   "error": 1,
   "type": "[1,3] shift of a group"
  }
 ]
}

---

{
 "reactant": "C#CC1(N)C=C1.CC1(P)CC1=O",
 "reactions_kcal_mol": [
  {
   "product": "C#C/C(N)=C\\[C@H]1C(=O)C[C@]1(C)P",
   "reaction_energy": -82,
   "error": 1
  },
  {
   "product": "C=C(OC1=CC1(C)P)C1(N)C=C1",
   "reaction_energy": -7,
   "error": 1,
   "type": "addition"
  }
 ]
}

---

{
 "reactant": "FC#C/N=C1\\CC1P",
 "reactions_kcal_mol": [
  {
   "product": "FC1=C=N/C(=C\\P)C1",
   "reaction_energy": -10,
   "error": 2,
   "type": "[1,5] shift of a group"
  },
  {
   "product": "FC#C/N=C/CC=P",
   "reaction_energy": -18,
   "error": 1
  },
  {
   "product": "FC=C=N[C@]12C[C@H]1P2",
   "reaction_energy": -21,
   "error": 1
  },
  {
   "product": "C/C(C=P)=N\\C#CF",
   "reaction_energy": -27,
   "error": 1
  },
  {
   "product": "FC=C=NC1=CC1P",
   "reaction_energy": -1,
   "error": 1,
   "type": "[1,5] hydrogen shift"
  }
 ]
}

---

{
 "reactant": "CC1=C(C)[Si@]2(O[C@@H]2F)SC1=O",
 "reactions_kcal_mol": [
  {
   "product": "CC1=C(C)[Si](F)(C=O)SC1=O",
   "reaction_energy": -39,
   "error": 1
  },
  {
   "product": "CC1=C(C)C(=O)[S+]=[Si-]1.O=CF",
   "reaction_energy": 27,
   "error": 1,
   "type": "retro-[2+1] cycloaddition"
  },
  {
   "product": "C=C1C(=O)S[Si](OCF)=C1C",
   "reaction_energy": 14,
   "error": 1
  },
  {
   "product": "C=C1C(C)=C(O)S[Si@@]12O[C@@H]2F",
   "reaction_energy": 18,
   "error": 1,
   "type": "[1,5] hydrogen shift"
  }
 ]
}

---

{
 "reactant": "N=C(O)C=O.S=C1CC2SN12",
 "reactions_kcal_mol": [
  {
   "product": "N[C@](O)(C=O)SC1=C[C@H]2SN12",
   "reaction_energy": 7,
   "error": 1,
   "type": "addition"
  },
  {
   "product": "OC1=CO[C@]2(C[C@H]3SN32)SN1",
   "reaction_energy": -1,
   "error": 1,
   "type": "[4+2] cycloaddition"
  },
  {
   "product": "O=C=C(O)NS[C@H]1C[C@@H]2SN12",
   "reaction_energy": 19,
   "error": 1,
   "type": "addition"
  }
 ]
}